Isomers, calculated energies in kJ/mol (gas phase, electronic energies; best shapes found)

C[C@@]12CO[C@@H](C1)[C@@](C)(F)C2  0
C[C@@]1(CO)C=C[C@@](C)(F)C1  25 ± 3
C=C(F)C1CC(C)(C)CO1  71 ± 3

---

CC1SN/C1=C(\O)C=O  0
C[C@@H]1SN[C@]12OC=C2O  109 ± 3
C=CSNC1=C(O)CO1  127 ± 3

---

C=C=C=C[SiH]1CCCC1  0
C=C=C1C[Si]12CCCC2  26 ± 3
CC#CC=[Si]1CCCC1  29 ± 3
CC#C[C@@H]1[C@H]2CCC[Si@@H]12  48 ± 3

---

C=CC=C=O  0
O=C1C=CC1  14 ± 1
O=C1[C@H]2C[C@@H]12  105 ± 1
OC1=CC=C1  218 ± 1